Easiest reactions found, calculated (electronic energies, gas phase; reactants and products apart; from a machine-learned potential, ±0.7 kcal/mol)

reaction, barrier, reaction energy (kcal/mol)
CCC[C@H](C)[C@@H](C)C(N)=O -> CCC[C@H](C)[C@@H](C)C(=N)O | 46 | +12
CCC[C@H](C)[C@@H](C)C(N)=O -> CCCC(C)/C(C)=C(/N)O | 70 | +23
CCC[C@H](C)[C@@H](C)C(N)=O -> CCCC(C)CC.N=C=O | 103 | +17
CCC[C@H](C)[C@@H](C)C(N)=O -> C/C=C(\C)C(N)=O.CCC | 107 | +20
C=C1CN1CC.Cl/C=C1\CCS1 -> C=C1C[N+]1(CC)/C(=C/Cl)CC[S-] | 46 | +24